Easiest reactions found, calculated (electronic energies, gas phase; relative to separate molecules; closed-shell steps only; from a machine-learned potential)

reaction, barrier, reaction energy (kcal/mol)
ClC1=NC1Cl.FC1=C(Br)CO1 >> F[C@]1(N2C(Cl)=C2Cl)OC[C@@H]1Br  35.5 ± 0.8  -1.4 ± 0.8
ClC1=NC1Cl.FC1=C(Br)CO1 >> F[C@H]1OC[C@]1(Br)N1C(Cl)=C1Cl  45.6 ± 0.8  +3.2 ± 0.8
FC1C=CO1.NOC1CSN1 >> F[C@H]1C[C@H](NO[C@H]2CSN2)O1  41.5 ± 0.8  -35.9 ± 0.8
CC#COC1(C)OOS1 >> CC#COC1(C)OS1=O  12.7 ± 2.1  -64.5 ± 0.6
CC#COC1(C)OOS1 >> CC(=C=O)/[S+]=C(/C)O[O-]  30.4 ± 0.7  -32.3 ± 0.7
N#Cc1ccc(N2CC2Br)cc1 >> C=C(Br)/N=C1/C=CC(C#N)=CC1  67.5 ± 0.8  +11.0 ± 0.8
N#Cc1ccc(N2CC2Br)cc1 >> N#CC12C=CC(=NCC1Br)C=C2  84.5 ± 2.2  +49.8 ± 0.8
C=CCC1CN1Br >> C=CCC(Br)N=C  41.0 ± 0.5  -30.7 ± 0.5
C=CCC1CN1Br >> C=CCC/C=N\Br  53.5 ± 0.6  -18.2 ± 0.5
C=CCC1CN1Br >> C=CC/C(C)=N\Br  57.6 ± 2.1  -22.8 ± 0.5
C=NC(C)(C)O.SC1=COPC1 >> C=NC(C)(C)OC1(S)COPC1  55.4 ± 0.8  -5.3 ± 0.8